[1,3] hydrogen shift, calculated (gas phase, no zero-point energy; closed-shell steps only)

barrier in eV
C/C(=C/C(N)=O)c1cccs1>>C/C(=C/C(=N)O)c1cccs1  1.96 ± 0.03
C=CC[C@](C)(O)[Si@@]1(O)NO1>>C=CC[C@](C)(O)[Si@@]1([O-])[NH2+]O1  2.09 ± 0.03
CNC(=O)/C=C(\C)O>>CNC(=O)CC(C)=O  2.33 ± 0.02
CC(=O)C/C=C(\C)CCl>>C/C(O)=C/C=C(\C)CCl  2.89 ± 0.03
CC(=O)/C(C)=C/P(C)C>>C=C(O)/C(C)=C/P(C)C  2.92 ± 0.03
CO/C(C)=C/NC(C)=O>>C=C(O)N/C=C(\C)OC  3.07 ± 0.03
C/C=C/CC(=O)O>>C/C=C/C=C(O)O  3.08 ± 0.01
C/C=C/NC(C)=O>>CC/C=N/C(C)=O  3.24 ± 0.02
CN(C)/C=C/C=C/C=O>>C=[N+](C)C/C=C\C=C\[O-]  3.71 ± 0.09
C/C=C\C>>C=CCC  3.88 ± 0.01